Easiest reactions found, calculated (electronic energies, gas phase; products apart; closed-shell steps only)

# NCC(=S)CB(O)O
  OB(O)CC1(S)CN1   ΔE = 67 ± 2 kJ/mol, activation energy 183 ± 2 kJ/mol
  NCC1(S)CB(O)O1   ΔE = 60 ± 2 kJ/mol, activation energy 233 ± 2 kJ/mol
  NCC1CB(O)OS1   ΔE = 40 ± 2 kJ/mol, activation energy 394 ± 9 kJ/mol

# S=C(Cc1ccco1)c1cccs1
  C1=C[C@@H]2C(=C3CC4=C[C@H]2[C@@H](O4)S3)S1   ΔE = 309 ± 4 kJ/mol, activation energy 319 ± 4 kJ/mol
  O/C=C\C=C=CC(=S)c1cccs1   ΔE = 138 ± 4 kJ/mol, activation energy 355 ± 4 kJ/mol
  S=C1C[C@@H]2C=C[C@H](O2)c2ccsc21   ΔE = 247 ± 4 kJ/mol, activation energy 356 ± 4 kJ/mol
  S=CC=C=CC(=S)Cc1ccco1   ΔE = 200 ± 4 kJ/mol, activation energy 433 ± 4 kJ/mol

# FCC(=S)CC1CCC1
  C1=CCC1.C=C(S)CF   ΔE = 135 ± 3 kJ/mol, activation energy 217 ± 3 kJ/mol
  C=C1CCC1.FCC=S   ΔE = 129 ± 3 kJ/mol, activation energy 237 ± 3 kJ/mol
  FC/C(S)=C\C1CCC1   ΔE = 15 ± 3 kJ/mol, activation energy 251 ± 3 kJ/mol
  FC[C-]1CC2CCC2[SH+]1   ΔE = 155 ± 3 kJ/mol, activation energy 257 ± 9 kJ/mol
  FC[C-]1CC2CC(C2)[SH+]1   ΔE = 169 ± 3 kJ/mol, activation energy 280 ± 9 kJ/mol
  C=C.C=CCC(=S)CF   ΔE = 99 ± 3 kJ/mol, activation energy 290 ± 9 kJ/mol
  CCC/C=C\C(=S)CF   ΔE = -18 ± 3 kJ/mol, activation energy 342 ± 3 kJ/mol

# NC(=O)CC=S
  C=CS.N=C=O   ΔE = 72 ± 2 kJ/mol, activation energy 186 ± 2 kJ/mol
  N=C(O)CC=S   ΔE = 49 ± 2 kJ/mol, activation energy 194 ± 2 kJ/mol
  O=C1CC(S)N1   ΔE = 29 ± 2 kJ/mol, activation energy 208 ± 2 kJ/mol
  N/C(O)=C\C=S   ΔE = 13 ± 2 kJ/mol, activation energy 209 ± 2 kJ/mol
  NC(=O)/C=C/S   ΔE = -9 ± 2 kJ/mol, activation energy 230 ± 2 kJ/mol
  N/C(O)=C/C=S   ΔE = -6 ± 2 kJ/mol, activation energy 230 ± 2 kJ/mol
  N=C1CC(S)O1   ΔE = 89 ± 2 kJ/mol, activation energy 261 ± 2 kJ/mol
  NC1=CC(S)O1   ΔE = 152 ± 2 kJ/mol, activation energy 283 ± 2 kJ/mol